Lowest calculated barriers found (electronic energies, gas phase; products apart; closed-shell steps only; from a machine-learned potential)

CCON(C)C(C)(CC)CS

| product | reaction energy (kcal/mol) | barrier (kcal/mol) | kind |
|---|---|---|---|
| C=NC(C)(CC)CS.CCO | -17 ± 1 | 58 ± 1 | loss of ethanol |
| C=S.CCON(C)C(C)CC | 27 ± 1 | 77 ± 1 |  |
| C=C(CC)N(C)OCC.CS | 21 ± 1 | 88 ± 2 | loss of methanethiol |

* * *

NC[C@@]1(Cl)S[C@H]1C=O

| product | reaction energy (kcal/mol) | barrier (kcal/mol) | kind |
|---|---|---|---|
| NC/C(Cl)=[S+]/C=C\[O-] | 30 ± 1 | 49 ± 1 | ring opening |
| NCC(=S)C(Cl)C=O | 2 ± 1 | 52 ± 1 |  |
| N/C=C(\Cl)C(S)C=O | -4 ± 1 | 53 ± 2 |  |
| NCC(S)(Cl)C=C=O | 1 ± 1 | 54 ± 2 |  |
| NC/C(Cl)=C(/S)C=O | -2 ± 1 | 56 ± 2 |  |
| Cl.N/C=C1/SC1C=O | 19 ± 1 | 57 ± 1 | loss of hydrogen chloride |
| O[C@@H]1NC[C@@]2(Cl)S[C@@H]12 | -1 ± 1 | 60 ± 1 |  |
| NCC1(Cl)S/C1=C/O | 11 ± 1 | 69 ± 1 | [1,3] hydrogen shift |
| C=N.O=C[C@@H]1S[C@H]1Cl | 26 ± 1 | 77 ± 1 |  |